Isomers, calculated energies in kcal/mol (electronic energies, gas phase; best shapes found; ±0.5 kcal/mol)

C[C@H]1CNC[C@H]1C < C=CCNCCC < CCCNC1CC1 < C=[C-]C[NH2+]CCC
0.0, 17.0, 21.4, 83.9

---

OC1CNCSC1 < NCC1CSCO1 < N/C=C/CSCO < NC/C=C\SCO < [NH3+]C[C-]1CSCO1
0.0, 7.2, 13.7, 19.1, 73.6

---

C=CCOC/C=C/S(C)=O < C=CCOC/C=C/[S+]([CH2-])O < C=CCOC/C=[C-]/[S+](C)O
0.0, 30.2, 38.7

---

N=C([O-])C(Br)CO < N/C([O-])=C(/Br)CO < [NH-]/C(O)=C(/Br)CO
0.0, 17.4, 29.3

---

[BH3-][O+]=C=CCc1ccc(F)cc1 < BO[C]CCc1ccc(F)cc1 < [BH3-]/[O+]=C1/[C@H]2C[C@@]23C=C[C@]1(F)C=C3
0.0, 6.3, 54.4

---

OB(O)C1=CCCCCO1 < C=CC1OCCCOB1O < C=CCOC1CCOB1O < C=CCOC(C=C)B(O)O
0.0, 20.5, 22.8, 24.4